Calculated reactions, lowest barriers found (gas phase, no zero-point energy; relative to separate molecules; from a machine-learned potential, ±0.8 kcal/mol)

Reactions of C=C(Cl)[C-]1C2O[S+]12.NCC(O)[SiH3]
  C=C(Cl)/C(S)=C/O[SiH2]C(O)CN   reaction energy -74.8 kcal/mol, barrier 31.6 kcal/mol
  C/C(Cl)=C1/SO[C@H]1[SiH2][C@@H](O)CN   reaction energy -28.3 kcal/mol, barrier 32.8 kcal/mol
  NCC(O)[SiH2]C/C(Cl)=C1\COS1   reaction energy -29.4 kcal/mol, barrier 33.6 kcal/mol
  C=C(Cl)/C(=C/O[SiH3])SC(O)CN   reaction energy -69.6 kcal/mol, barrier 42.5 kcal/mol
  NCC(O)[SiH2]C/C(Cl)=C1/COS1   reaction energy -32.0 kcal/mol, barrier 43.3 kcal/mol
  O[C@H]([SiH3])CNC[C@H](Cl)[C-]1C2O[S+]12   reaction energy -17.3 kcal/mol, barrier 46.2 kcal/mol
  C/C(Cl)=C1/SO[C@H]1O[C@H]([SiH3])CN   reaction energy -24.0 kcal/mol, barrier 48.8 kcal/mol
  NCC([SiH3])OC/C(Cl)=C1\COS1   reaction energy -10.0 kcal/mol, barrier 52.8 kcal/mol